Easiest reactions found, calculated (gas phase, no zero-point energy; reactants and products apart; closed-shell steps only)

From C=C(C)SCBr.[SiH3][C@H]1C2=C[C@@H]21
- C[C@H](C[C@H]1C2=C([SiH3])[C@H]21)SCBr: barrier 15.5 ± 0.8 kcal/mol   energy change -27.5 ± 0.8 kcal/mol  (addition)
From CCNC(=N)F.NNC/C=C\F
- CC/N=C(/F)NC(F)CCNN: barrier 46.8 ± 0.8 kcal/mol   energy change -18.8 ± 0.8 kcal/mol  (addition)
From CCC1(C)CP1Br
- C/C=C(\C)CPBr: barrier 47.1 ± 0.5 kcal/mol   energy change 4.4 ± 0.5 kcal/mol
- C=C(CC)CPBr: barrier 49.1 ± 0.5 kcal/mol   energy change 5.8 ± 0.5 kcal/mol
- CC/C(C)=C/PBr: barrier 55.2 ± 2.1 kcal/mol   energy change 4.3 ± 0.5 kcal/mol
- C=P(Br)=C(C)CC: barrier 56.1 ± 2.1 kcal/mol   energy change 44.6 ± 0.5 kcal/mol  (ring opening)
- C/C=C(\C)P(C)Br: barrier 70.1 ± 0.6 kcal/mol   energy change -2.5 ± 0.5 kcal/mol
- Br.CCC1(C)C=P1: barrier 70.6 ± 0.5 kcal/mol   energy change 51.7 ± 0.5 kcal/mol  (loss of hydrogen bromide)
- C=C(CC)P(C)Br: barrier 71.5 ± 0.7 kcal/mol   energy change -0.4 ± 0.5 kcal/mol
- CCC1(Br)CP1C: barrier 77.2 ± 0.5 kcal/mol   energy change 18.5 ± 0.5 kcal/mol
From CCC/N=C\C=N\CC
- CC/C=N/C=C\NCC: barrier 32.6 ± 0.7 kcal/mol   energy change -5.0 ± 0.6 kcal/mol  ([1,5] hydrogen shift)
- C=N/C=C\N(CC)CC: barrier 77.6 ± 0.8 kcal/mol   energy change 6.7 ± 0.6 kcal/mol  ([1,5] shift of a group)
From C=C1SCC[Si@]1(C)[C@@H](C)N
- C=C[Si]1(C)CCSC1=C.N: barrier 70.1 ± 0.7 kcal/mol   energy change 13.1 ± 0.7 kcal/mol  (loss of ammonia)
- C[C@@H](N)[Si@@]12CCS[C@]1(C)C2: barrier 75.2 ± 2.1 kcal/mol   energy change 24.7 ± 0.7 kcal/mol
- C=C[Si@](C)(CC=S)[C@@H](C)N: barrier 83.1 ± 2.1 kcal/mol   energy change 15.9 ± 0.7 kcal/mol
- C=CSCC[Si](=C)C(C)N: barrier 86.5 ± 0.7 kcal/mol   energy change 51.0 ± 0.7 kcal/mol
- C[C@H]1NC[C@H]2SCC[Si@]12C: barrier 99.6 ± 0.7 kcal/mol   energy change 11.6 ± 0.7 kcal/mol
From N=C=C=NO.O=C1ONC2=C1C2
- N#C/C(=N/O)C1(O)ONC2=C1C2: barrier 6.8 ± 0.8 kcal/mol   energy change -43.2 ± 0.8 kcal/mol  (addition)
From C=C=CC1=CO1
- C=C1C=C1C=O: barrier 3.3 ± 0.3 kcal/mol   energy change -42.4 ± 0.2 kcal/mol
From OC#CCP.OC1CC1(Cl)Cl
- O=C=CCP.OC1CC1(Cl)Cl: barrier 20.3 ± 0.8 kcal/mol   energy change -29.3 ± 0.8 kcal/mol
- O[C][C@](Cl)(CP)[C@]1(Cl)C[C@H]1O: barrier 69.1 ± 0.8 kcal/mol   energy change -8.7 ± 0.8 kcal/mol